Loss of hydrogen, calculated (gas phase, no zero-point energy; products apart, ions in contact; closed-shell steps only)

(reaction energy; kcal/mol)
C[BH2-][SH+]C → CBSC.[H][H]: -6.2 ± 0.3
C[BH2-][OH+]CBr → CBOCBr.[H][H]: -20.1 ± 0.3
[BH3-]/[O+]=C(\C)CN → BOC(=C)CN.[H][H]: 3.0 ± 0.4
O=C(O)CC([SiH3])S → O=C1CC(S)[SiH2]O1.[H][H]: -3.7 ± 0.5
CCC[C@@H](Cl)O[C@@H](C)NS → CCCC(Cl)O/C(C)=[NH+]/[S-].[H][H]: 33.6 ± 0.7
BN(C)CC(C)N → CN1BCC(N)C1.[H][H]: 11.5 ± 0.5
C/[O+]=C\O → C=[O+]C=O.[H][H]: 54.8 ± 0.2
C/C(S)=C(/N)C(C)CO → CC(=S)C(=N)C(C)CO.[H][H]: 32.2 ± 0.6
C[BH2-][SH+]C → C=[S+][BH2-]C.[H][H]: 38.9 ± 0.3
CC[C@@](O)(C[SiH3])[Si@@H](C)S → CC[C@@]1(O)C[SiH2]C[Si@H]1S.[H][H]: 7.5 ± 0.6
C/[O+]=C\O → C[O+]=C=O.[H][H]: 44.6 ± 0.2
C/C(O)=C(\N)F → CC(=O)C(=N)F.[H][H]: 15.9 ± 0.4